Loss of methylamine: 5 computed examples (gas phase, electronic energies; products apart; closed-shell steps only; ±0.5 kcal/mol)

reaction energy in kcal/mol
CC1=C(O)C1CN>>CC1=CC1=O.CN  +5
CC/C(C)=C(\Cl)SNC>>C=C(CC)C(=S)Cl.CN  +12
CNC(C)SO>>C=CSO.CN  +22
CNC(N)C#CS>>CN.N=CC#CS  +15
CNO/C(O)=C\NN>>CN.N/N=C/C(=O)O  -54